Computed reactions and barriers (electronic energies, gas phase; reactants and products apart; ±3 kJ/mol)

reactant: CC1=[C:2]=C([NH:1]C)NPC1
product: CC1=[CH:2]/C(=[N:1]/C)NPC1
bonds: broken N1–H3; formed C2–H3
reaction energy: -166 kJ/mol
barrier: 100 kJ/mol

reactant: CNC1=C=[C:1](C)[CH2:2][PH:3][NH:4]1
product: CNC(C#[C:1]C)=[NH:4].[CH2:2]=[PH:3]
bonds: broken C1–C2, P3–N4
reaction energy: 111 kJ/mol
barrier: 187 kJ/mol

reactant: CNC1=[C:1]=C(C)CP[NH:2]1
product: CNC1=[N:2]PCC(C)=[CH:1]1
bonds: broken N2–H3; formed C1–H3
reaction energy: -166 kJ/mol
barrier: 227 kJ/mol

reactant: ON=[C:1]=[CH:2]Br.c1n[cH:4]c([CH3:3])o1
product: O/N=[CH:1]\[C@@H:2](Br)[C@H:4]1N=COC1=[CH2:3]
bonds: broken C3–H5; formed C1–H5, C2–C4
reaction energy: -123 kJ/mol
barrier: 152 kJ/mol

reactant: Cc1c[n:3][cH:4]o1.O[N:1]=C=[CH:2]Br
product: CC1=C[NH:3][CH:4]([N:1](O)C#[C:2]Br)O1
bonds: broken C2–H5; formed N1–C4, H5–N3
reaction energy: 94 kJ/mol
barrier: 166 kJ/mol

reactant: Cc1c[cH:1][n:2]c(=O)o1.NSC([OH:3])=[S:4]
product: CC1=C[CH:1]([S:4]C(SN)=[O:3])[NH:2]C(=O)O1
bonds: broken O3–H5; formed C1–S4, N2–H5
reaction energy: -108 kJ/mol
barrier: -14 kJ/mol